Calculated reaction energies (gas phase, no zero-point energy; relative to separate molecules; products apart, ions in contact; closed-shell steps only)

Start: C[SiH2]C(C)(C)/C=C/S
* C[SiH2]C(C)(C)C1CS1, ΔE = -11 ± 2 kJ/mol
* C[SiH2]C(C)(C)CC=S, ΔE = 5 ± 2 kJ/mol
* C#CC(C)(C)[SiH2]C.S, ΔE = 135 ± 2 kJ/mol
* CC1(C)CC(S)C[SiH2]1, ΔE = -48 ± 2 kJ/mol
Start: N#CN1CN2CC12
* C=NC/C=N/C#N, ΔE = -112 ± 2 kJ/mol
* C1=NC1.C=NC#N, ΔE = 78 ± 2 kJ/mol
* N=C=NCN1C=C1, ΔE = 141 ± 2 kJ/mol
Start: C=C(F)/C=S(/C)[O-]
* F.[CH2-]C#CS(C)=O, ΔE = 26 ± 2 kJ/mol
* [CH2-]/C(F)=C\[S+]([CH2-])O, ΔE = 126 ± 2 kJ/mol
* C=C(F)CS(=C)[O-], ΔE = 53 ± 2 kJ/mol
* CC(F)=C=S(C)[O-], ΔE = 30 ± 2 kJ/mol
Start: C=C(CC[O-])Oc1ccccc1
* [CH-]=C(CCO)Oc1ccccc1, ΔE = 44 ± 2 kJ/mol
* c1ccc(O[C-]2CCOC2)cc1, ΔE = 61 ± 2 kJ/mol
* C=C([CH-]CO)Oc1ccccc1, ΔE = 9 ± 2 kJ/mol
* C1CO1.C=[C-]Oc1ccccc1, ΔE = 212 ± 2 kJ/mol
Start: ClC1OC2=C1C2.NC1(SF)CO1
* [CH2-]C1=C([S+](F)C2(N)CO2)OC1Cl, ΔE = -333 ± 4 kJ/mol
Start: CNN(C)CC(=O)[SiH3]
* CNN(C)CC(O)=[SiH2], ΔE = 98 ± 2 kJ/mol
* C/N=C\C(=O)[SiH3].CN, ΔE = 6 ± 2 kJ/mol
* C=N.CNCC(=O)[SiH3], ΔE = -1 ± 2 kJ/mol
* CNN(C)/C=C(/O)[SiH3], ΔE = 17 ± 2 kJ/mol
* C=NCC(=O)[SiH3].CN, ΔE = -12 ± 2 kJ/mol
* CN1CC(O)([SiH3])CN1, ΔE = -38 ± 2 kJ/mol
Start: C=C(CC[O-])C(=O)O
* [O-]/C(O)=C1\CCOC1, ΔE = -54 ± 1 kJ/mol
* [CH-]=C(CCO)C(=O)O, ΔE = 27 ± 1 kJ/mol
* C=C([CH-]CO)C(=O)O, ΔE = 3 ± 1 kJ/mol
* C1CO1.C=C=C([O-])O, ΔE = 179 ± 1 kJ/mol
* C=C(C[CH-]O)C(=O)O, ΔE = 132 ± 1 kJ/mol
Start: C=C(F)CC([O-])C(C)=O
* [CH-]=C(F)CC(O)C(C)=O, ΔE = 56 ± 3 kJ/mol
* C=C(F)CC(O)C(=C)[O-], ΔE = -23 ± 3 kJ/mol
* CC(=O)C1C[C-](F)CO1, ΔE = 89 ± 3 kJ/mol
* C=C(F)CO/C=C(\C)[O-], ΔE = 87 ± 3 kJ/mol
* C=C(F)[CH-]C(O)C(C)=O, ΔE = 29 ± 3 kJ/mol
* C=C(F)C/C(O)=C(/C)[O-], ΔE = 16 ± 3 kJ/mol
Start: C=CCC[O-]
* [CH-]=CCCO, ΔE = 68 ± 1 kJ/mol
* C=[C-]CCO, ΔE = 74 ± 1 kJ/mol
* [CH-]1CCOC1, ΔE = 86 ± 1 kJ/mol
* [CH2-]/C=C/CO, ΔE = 15 ± 1 kJ/mol
* C=C[CH-]CO, ΔE = 15 ± 1 kJ/mol
* [CH2-]/C=C\CO, ΔE = 16 ± 1 kJ/mol
* C[CH-]CC=O, ΔE = 46 ± 1 kJ/mol
* C=CC[CH-]O, ΔE = 140 ± 1 kJ/mol
Start: COc1ccc(CCCCl)cc1
* C=CCc1ccc(OC)cc1.Cl, ΔE = 85 ± 4 kJ/mol
Start: C=C(N)CC[O-]
* C=C([NH-])CCO, ΔE = -14 ± 2 kJ/mol
* [CH-]=C(N)CCO, ΔE = 117 ± 2 kJ/mol
* C=C(N)[CH-]CO, ΔE = 68 ± 2 kJ/mol
* N[C-]1CCOC1, ΔE = 160 ± 2 kJ/mol
* C=C.C=C(N)[O-], ΔE = 17 ± 2 kJ/mol
* C=C(N)C[CH-]O, ΔE = 164 ± 2 kJ/mol
* C=C(N)CO[CH2-], ΔE = 224 ± 2 kJ/mol
Start: CNC1=CC(C)C(=O)OC1
* C=C(/C=C\C)NC.O=C=O, ΔE = -3 ± 3 kJ/mol
* C/N=C1\COC(=O)C(C)C1, ΔE = -4 ± 3 kJ/mol
* CN/C(C=O)=C/C(C)C=O, ΔE = 73 ± 3 kJ/mol
* CN/C(=C/C(C)=C=O)CO, ΔE = 122 ± 3 kJ/mol
* C/C=C\C1(NC)COC1=O, ΔE = 85 ± 3 kJ/mol
* CNC1=CO[C@@]2(O)[C@H](C)[C@@H]12, ΔE = 147 ± 3 kJ/mol